Loss of isocyanic acid: 6 computed examples (gas phase, no zero-point energy; closed-shell steps only; ±2 kJ/mol)

barrier in kJ/mol
NC(CP)N=C=O>>N=C=O.N=CCP  148
C=C(OC(N)=O)OC(=O)Cl>>CC(=O)OC(=O)Cl.N=C=O  168
O=C=NC1(F)CON1>>FC1=NOC1.N=C=O  253
CC1(C(N)=O)C=CC1>>CC1=CCC1.N=C=O  260
CC1(C(N)=O)C=CC1>>CC1C=CC1.N=C=O  357
NC(=O)CC(=O)NO>>CC(=O)NO.N=C=O  358